Calculated reaction path (gas phase, no zero-point energy; ±0.03 eV)

C[C@]1(N)C[C@@H]1C(=C=O)C#N → CC(=[NH2+])CC1C([O-])=C1C#N

Reactant (Å):
C -0.86 0.33 -1.46
C -0.61 0.73 -0.03
N -1.73 1.43 0.54
C 0.75 1.20 0.36
C 0.26 -0.15 0.86
C 0.94 -1.38 0.35
C 0.21 -2.41 -0.06
O -0.46 -3.28 -0.42
C 2.36 -1.50 0.29
N 3.52 -1.53 0.24
H -1.11 1.21 -2.04
H -1.70 -0.37 -1.52
H 0.01 -0.15 -1.90
H -1.51 1.78 1.47
H -2.52 0.81 0.64
H 0.83 1.99 1.09
H 1.53 1.19 -0.39
H -0.03 -0.18 1.90

Transition state (Å), 1.65 eV above it:
C -0.84 0.23 -1.58
C -0.80 0.80 -0.21
N -1.94 0.94 0.44
C 0.47 1.21 0.37
C 0.63 -0.19 1.03
C 1.46 -1.28 0.45
C 0.18 -1.62 0.34
O -0.84 -2.23 0.09
C 2.81 -1.59 0.26
N 3.93 -1.81 0.08
H -0.87 1.07 -2.28
H -1.70 -0.41 -1.73
H 0.07 -0.33 -1.77
H -1.95 1.32 1.37
H -2.73 0.37 0.17
H 0.40 1.99 1.12
H 1.23 1.42 -0.37
H 0.39 -0.15 2.09

Product (Å), at 1.61 eV:
C -0.67 0.19 -1.63
C -0.86 0.76 -0.28
N -2.04 0.79 0.25
C 0.31 1.17 0.49
C 0.71 -0.16 1.23
C 1.47 -1.25 0.55
C 0.16 -1.50 0.72
O -0.91 -2.08 0.53
C 2.71 -1.51 -0.01
N 3.76 -1.69 -0.50
H -0.31 0.98 -2.29
H -1.58 -0.25 -2.03
H 0.11 -0.56 -1.55
H -2.16 1.09 1.21
H -2.80 0.28 -0.17
H 0.07 1.93 1.23
H 1.12 1.53 -0.15
H 0.80 0.01 2.30

Bond lengths, start to saddle to product (Å; atoms in order): C2–C5 1.53, 2.14, 2.37; C5–C7 2.44, 1.65, 1.54